Computed reactant, transition state and product (gas phase, electronic energies; ±3 kJ/mol)

C#C/C(=C\C=C)CCC=N → N=CCCC1=C=CCC=C1 (ring closure (ring of 6))

Reactant (Å):
C -0.05 3.10 -0.70
C -0.06 1.90 -0.54
C 0.06 0.49 -0.37
C -1.01 -0.33 -0.27
C -2.43 0.03 -0.28
C -2.97 1.18 0.12
C 1.49 0.00 -0.36
C 1.71 -1.50 -0.23
C 1.44 -2.09 1.13
N 1.02 -1.51 2.18
H -0.07 4.16 -0.83
H -0.81 -1.39 -0.19
H -3.09 -0.76 -0.62
H -4.04 1.33 0.07
H -2.38 2.00 0.50
H 1.96 0.35 -1.29
H 2.02 0.52 0.44
H 1.12 -2.04 -0.97
H 2.75 -1.72 -0.47
H 1.65 -3.16 1.21
H 0.84 -0.52 2.00

Transition state (Å), 143 kJ/mol above it:
C -0.94 2.67 -0.65
C 0.04 1.90 -0.43
C 0.21 0.55 -0.12
C -0.95 -0.19 0.12
C -2.22 0.28 -0.23
C -2.59 1.63 -0.29
C 1.57 -0.08 -0.33
C 1.65 -1.60 -0.29
C 1.50 -2.23 1.08
N 1.29 -1.65 2.19
H -1.22 3.70 -0.55
H -0.84 -1.26 0.27
H -2.89 -0.46 -0.65
H -3.49 1.87 -0.86
H -2.49 2.22 0.61
H 1.93 0.27 -1.30
H 2.26 0.33 0.40
H 0.90 -2.05 -0.95
H 2.61 -1.92 -0.68
H 1.61 -3.31 1.10
H 1.20 -0.64 2.07

Product (Å), at 36 kJ/mol:
C -1.18 2.55 -0.04
C -0.03 1.90 0.11
C 0.22 0.58 0.11
C -0.99 -0.21 0.42
C -2.16 0.29 -0.02
C -2.30 1.70 -0.58
C 1.46 -0.04 -0.49
C 1.50 -1.56 -0.48
C 1.66 -2.19 0.88
N 1.74 -1.62 2.01
H -1.40 3.52 0.40
H -0.93 -1.21 0.83
H -3.05 -0.33 0.00
H -2.37 1.64 -1.67
H -3.25 2.12 -0.24
H 1.54 0.31 -1.52
H 2.34 0.36 0.03
H 0.61 -1.97 -0.95
H 2.34 -1.90 -1.10
H 1.71 -3.28 0.87
H 1.67 -0.60 1.91

Changing bonds at start, saddle and product (Å; atoms numbered as listed): C1–C6 3.59, 1.98, 1.51


C=NC(C)C1CC1 → C=CCC/N=C/C

Reactant (Å):
C 0.83 1.10 2.14
N 1.01 0.10 1.39
C 0.57 0.21 0.01
C 1.76 -0.00 -0.90
C -0.51 -0.81 -0.24
C -1.93 -0.48 0.12
C -1.51 -0.56 -1.33
H 0.37 2.03 1.80
H 1.15 1.05 3.18
H 0.14 1.21 -0.17
H 2.53 0.75 -0.72
H 2.20 -0.98 -0.72
H 1.45 0.05 -1.95
H -0.19 -1.83 -0.08
H -2.55 -1.26 0.51
H -2.11 0.51 0.53
H -1.42 0.37 -1.88
H -1.85 -1.40 -1.91

Transition state (Å), 256 kJ/mol above it:
C 0.09 0.63 1.94
N 1.09 0.12 1.22
C 0.81 0.33 -0.16
C 1.93 -0.11 -1.08
C -0.48 -0.57 -0.27
C -1.40 -0.10 0.82
C -1.40 -0.48 -1.37
H -0.27 1.64 1.74
H 0.03 0.34 2.99
H 0.49 1.36 -0.38
H 2.79 0.55 -0.98
H 2.23 -1.12 -0.83
H 1.60 -0.08 -2.12
H -0.17 -1.60 -0.07
H -2.01 -0.84 1.31
H -1.92 0.83 0.62
H -1.68 0.50 -1.75
H -1.80 -1.35 -1.86

Product (Å), at -31 kJ/mol:
C -0.19 0.29 1.29
N 0.88 0.10 0.32
C 1.54 1.13 -0.02
C 2.64 1.06 -1.02
C -1.64 -1.46 0.20
C -1.54 -0.04 0.66
C -1.95 -1.83 -1.05
H -0.21 1.32 1.68
H -0.01 -0.38 2.12
H 1.32 2.12 0.41
H 3.57 1.41 -0.59
H 2.76 0.03 -1.36
H 2.42 1.70 -1.88
H -1.44 -2.23 0.94
H -2.31 0.15 1.41
H -1.73 0.63 -0.18
H -2.14 -1.10 -1.82
H -2.01 -2.87 -1.33

Changing bonds at start, saddle and product (Å; atoms numbered as listed): C3–C5 1.51, 1.58, 4.11; C6–C7 1.51, 2.22, 2.50; C1–C6 3.77, 2.00, 1.53


CS(=O)(=O)NC(=O)NCCl → CS(=O)(=O)/N=C(/O)NCCl ([1,3] hydrogen shift)

Reactant (Å):
N 1.10 -0.90 -0.51
C 1.10 0.51 -0.51
O 1.51 1.12 -1.47
N 0.66 1.07 0.65
S 0.02 -1.89 0.26
C -1.53 -1.52 -0.48
O 0.40 -3.21 -0.09
O -0.04 -1.47 1.62
C 0.33 2.45 0.66
Cl -1.39 2.74 0.15
H 1.47 -1.29 -1.37
H 0.33 0.47 1.38
H -1.74 -0.46 -0.34
H -1.49 -1.77 -1.54
H -2.27 -2.12 0.03
H 0.41 2.85 1.66
H 0.95 2.99 -0.04

Transition state (Å), 173 kJ/mol above it:
N 0.95 -0.91 -0.57
C 0.99 0.43 -0.38
O 1.48 0.93 -1.44
N 0.63 1.11 0.71
S 0.01 -1.94 0.27
C -1.58 -1.76 -0.49
O 0.48 -3.26 0.04
O -0.11 -1.42 1.60
C 0.46 2.52 0.67
Cl -1.21 2.97 0.15
H 1.41 -0.35 -1.68
H 0.23 0.55 1.45
H -1.91 -0.73 -0.38
H -1.50 -2.04 -1.54
H -2.25 -2.44 0.03
H 0.60 2.94 1.65
H 1.14 2.95 -0.05

Product (Å), at 37 kJ/mol:
N 0.26 -0.70 -0.82
C 0.69 0.48 -0.52
O 1.21 1.22 -1.51
N 0.73 1.09 0.68
S -0.33 -1.71 0.32
C -1.74 -2.35 -0.51
O 0.60 -2.77 0.52
O -0.79 -0.99 1.48
C 1.04 2.47 0.83
Cl -0.34 3.55 0.43
H 1.17 0.67 -2.30
H 0.19 0.62 1.39
H -2.44 -1.54 -0.70
H -1.41 -2.81 -1.44
H -2.17 -3.09 0.15
H 1.29 2.66 1.87
H 1.86 2.75 0.18

Changing bonds at start, saddle and product (Å; atoms numbered as listed): N1–H11 1.01, 1.32, 2.22; O3–H11 2.41, 1.31, 0.96